Easiest reactions found, calculated (gas phase, no zero-point energy; products apart; closed-shell steps only)

From S=C(CCl)CC1CO1

| product | barrier (eV) | reaction energy (eV) | kind |
|---|---|---|---|
| C=C(CCl)SCC=O | 1.62 ± 0.02 | -0.73 ± 0.02 |  |
| OC/C=C\C(=S)CCl | 2.36 ± 0.02 | -0.48 ± 0.02 |  |
| S/C(=C/C1CO1)CCl | 2.53 ± 0.02 | 0.18 ± 0.02 | [1,3] hydrogen shift |
| O=CCCC(=S)CCl | 2.64 ± 0.09 | -1.01 ± 0.02 |  |
| CC(=O)CC(=S)CCl | 2.69 ± 0.09 | -1.24 ± 0.02 |  |
| C=COCC(=S)CCl | 3.06 ± 0.03 | -0.14 ± 0.02 |  |

From C[C@H](O)[C@H](CO)CCC=O

| product | barrier (eV) | reaction energy (eV) | kind |
|---|---|---|---|
| C/C=C(\CO)CCC=O.O | 3.03 ± 0.02 | 0.59 ± 0.02 | loss of water |
| C=C(CCC=O)C(C)O.O | 3.18 ± 0.02 | 0.49 ± 0.02 | loss of water |
| CC[C@@H](CO)[C@H](C)OC=O | 3.38 ± 0.02 | -0.47 ± 0.02 |  |
| CC=O.O=CCCCCO | 3.86 ± 0.02 | 0.64 ± 0.02 | loss of acetaldehyde |
| C.O=CCCC(C=O)CO | 4.05 ± 0.02 | 0.47 ± 0.02 | loss of methane |
| C=O.CC(O)CCCC=O | 4.11 ± 0.02 | 0.84 ± 0.02 | loss of formaldehyde |